[1,3] hydrogen shift: 6 computed examples (gas phase, electronic energies; closed-shell steps only; from a machine-learned potential, ±3 kJ/mol)

barrier, reaction energy in kJ/mol
C=C(C)C(N)/C(CC)=N/CC | C=C(C)/C(N)=C(/CC)NCC | 258 | 11
CN(C[N+](=O)[O-])N=O | CN(/C=[N+](\[O-])O)N=O | 273 | 60
CC1C=CSCC1=S | CC1=C(S)CSC=C1 | 236 | -7
C=C1CNC(=S)C1(O)F | C=C1CN=C(S)C1(O)F | 187 | 54
C/N=C\C1CCC(=S)OC1 | C/N=C\C1CC=C(S)OC1 | 233 | 31
C=C/C(CCN)=[O+]\C(C)=O | C=C/C(=C\C[NH3+])OC(C)=O | 133 | -64